Calculated reactions, lowest barriers found (gas phase, electronic energies; products apart; closed-shell steps only)

Reactions of COC[C@H]1CC[C@@H]1C1CCC1

| product | barrier (kcal/mol) | reaction energy (kcal/mol) |
|---|---|---|
| C=C(CC)[C@H]1CC[C@@H]1COC | 77.1 ± 2.0 | -5.9 ± 0.4 |
| C.O=C[C@H]1CC[C@@H]1C1CCC1 | 90.2 ± 2.0 | -1.7 ± 0.5 |

Reactions of CO[C@H]1CC[C@H]1OC(F)(F)F

| product | barrier (kcal/mol) | reaction energy (kcal/mol) |
|---|---|---|
| C=C(OC)C(C)OC(F)(F)F | 82.5 ± 2.2 | -10.2 ± 0.8 |
| [CH2-]/[O+]=C/C(CC)OC(F)(F)F | 85.8 ± 0.8 | +42.6 ± 0.8 |
| CC(CCC=O)OC(F)(F)F | 88.0 ± 2.1 | -26.7 ± 0.8 |

Reactions of CC[C@H]1CC[C@@H]1NC(C)=O

| product | barrier (kcal/mol) | reaction energy (kcal/mol) |
|---|---|---|
| C=C(O)N[C@H]1CC[C@@H]1CC | 66.8 ± 0.7 | +26.7 ± 0.7 |
| CCCCC/C=N/C(C)=O | 84.5 ± 0.7 | +3.9 ± 0.7 |
| C.CC[C@H]1CC[C@@H]1N=C=O | 86.5 ± 0.7 | +15.6 ± 0.7 |
| CCC(/C=N/C(C)=O)CC | 91.9 ± 0.7 | +3.5 ± 0.7 |